Hydrogen shift, carried by another molecule, calculated (electronic energies, gas phase; relative to separate molecules; products apart, ions in contact; closed-shell steps only; ±0.8 kcal/mol)

(barrier, reaction energy; kcal/mol)
- C1B2NNC12.Clc1nnn[nH]1 → C1B2NNC12.Clc1nn[nH]n1: 8.9, -2.6
- COC1(C)NN1.OC1=NSCC1 → COC1(C)NN1.O=C1CCSN1: 27.3, -4.3
- C/C(BN)=C\N.S=NC1CSC1 → C/C(B[NH3+])=C\N.[S-]N=C1CSC1: 50.8, +4.5
- FC1CC(Cl)=N1.O=CCC1CC1 → FC1C=C(Cl)N1.O=CCC1CC1: 73.2, +11.8